Loss of fluoromethane, calculated barrier (gas phase, no zero-point energy; closed-shell steps only; from a machine-learned potential, ±0.5 kcal/mol)

(barrier; kcal/mol)
CC(C)=C(C)C(N)CF → C=C(C)/C(C)=C/N.CF: 72.2
CS[C@@H](F)O[C@H](C)O → CC(O)OC=S.CF: 83.5
CNC(C)(F)SC → CF.CSC(C)=N: 91.0
C/N=C(\F)CN → CF.N#CCN: 91.2
CC(N)N(C)CF → C=NC(C)N.CF: 96.3